[R]C1=CCC1 with methanethiol (addition): computed barriers for 17 substituents R (gas phase, electronic energies; relative to separate molecules; lowest routes found; machine-learned potential)

R = chloromethyl: CS.ClCC1=CCC1 → CSC1(CCl)CCC1

barrier, kJ/mol
CN(C)C1=CCC1.CS → CSC1(N(C)C)CCC1: 91 ± 3
CS.ClCC1=CCC1 → CSC1(CCl)CCC1: 174 ± 3
CC(=O)NC1=CCC1.CS → CSC1(NC(C)=O)CCC1: 156 ± 3
CS.[SiH3]C1=CCC1 → CSC1([SiH3])CCC1: 173 ± 2
CS.OC1=CCC1 → CSC1(O)CCC1: 164 ± 2
CS.OB(O)C1=CCC1 → CSC1(B(O)O)CCC1: 173 ± 3
CS.O=CC1=CCC1 → CSC1(C=O)CCC1: 174 ± 2
CS.O=C(O)CC1=CCC1 → CSC1(CC(=O)O)CCC1: 177 ± 3
COC1=CCC1.CS → COC1(SC)CCC1: 148 ± 2
CS.Clc1ccc(C2=CCC2)cc1 → CSC1(c2ccc(Cl)cc2)CCC1: 166 ± 9
C1=C(c2ccncc2)CC1.CS → CSC1(c2ccncc2)CCC1: 167 ± 9
CS.FC(F)(F)OC1=CCC1 → CSC1(OC(F)(F)F)CCC1: 183 ± 3
CS.CSC1=CCC1 → CSC1(SC)CCC1: 154 ± 2
C1=CCC1.CS → CSC1CCC1: 182 ± 2
CS.FC1=CCC1 → CSC1(F)CCC1: 186 ± 2
C1=C(c2ccccc2)CC1.CS → CSC1(c2ccccc2)CCC1: 170 ± 9
C1=C(C2CCC2)CC1.CS → CSC1(C2CCC2)CCC1: 171 ± 3